Isomers by computed energy, kJ/mol (gas phase, electronic energies; best shapes found)

isomer,energy
N#CC(F)(F)CN,0
N#CC(N)(F)CF,4 ± 2
N=C1NCC1(F)F,46 ± 2
NCC1(F)N=C1F,158 ± 2
FC1(F)[C]NNC1,216 ± 2

---

isomer,energy
NC(=O)COC(=O)O,0
O=C1COC(O)(O)N1,47 ± 2
NC1(O)COC(=O)O1,50 ± 2
N=C(O)COC(=O)O,51 ± 2
NC1(O)OCC(=O)O1,61 ± 2
N=C1COC(O)(O)O1,105 ± 2
NC1=COC(O)(O)O1,165 ± 2

---

isomer,energy
CN/C=C1/CC=CN=C1C,0
C=C/C=N/C(C)=C=CNC,144 ± 3
C=CC1[N-]C(C)=C=C[NH+]1C,284 ± 3
C=C/C=N/C(=C)/[C-]=C\[NH2+]C,373 ± 3

---

isomer,energy
COC(=O)P1CC1,0
C/C=P\C(=O)OC,23 ± 2
C=CPC(=O)OC,27 ± 2
COC1OCC=P1,88 ± 2
C=C/P=C(/O)OC,108 ± 2

---

isomer,energy
CC(C)COC(=O)O,0
CC(CO)CC(=O)O,19 ± 1
CC1COC(O)(O)C1,51 ± 1

---

isomer,energy
COC1=NC[C@@](C)(O)[C@@H](N)S1,0
COC1=NC[C@](C)([C@@H](N)S)O1,6 ± 3
COC(=S)NCC(C)(O)C=N,17 ± 3
CO/C(S)=N/CC(C)(O)C=N,63 ± 3
C=N[C@@H](OC)S[C@H](N)C(C)=O,108 ± 3